Lowest calculated barriers found (electronic energies, gas phase; from a machine-learned potential, ±0.5 kcal/mol)

# CO[C@@H]1O[C@@]1(C)Cl

| product | barrier (kcal/mol) | reaction energy (kcal/mol) | kind |
|---|---|---|---|
| COC(Cl)C(C)=O | 25.4 | -19.3 |  |
| COC(C)(Cl)C=O | 53.1 | -15.7 |  |
| C=C(Cl)C(O)OC | 60.1 | -8.0 |  |